Calculated reaction path (gas phase, no zero-point energy; machine-learned potential, ±0.6 kcal/mol)

O=C[C@]12CC[C@H]1CS2 → C=CCCC(=S)C=O

Reactant (Å):
O -1.485 2.464 0.886
C -1.508 1.258 0.831
C -0.301 0.419 0.571
C 1.045 1.086 0.285
C 1.285 0.063 -0.854
C -0.180 -0.432 -0.743
C -0.364 -1.819 -0.129
S -0.244 -1.123 1.568
H -2.451 0.696 0.957
H 1.759 1.101 1.103
H 0.888 2.099 -0.081
H 1.558 0.489 -1.816
H 1.997 -0.717 -0.594
H -0.822 -0.186 -1.587
H 0.419 -2.538 -0.365
H -1.342 -2.261 -0.302

Transition state (Å), 34.8 kcal/mol above it:
O -1.177 2.630 1.479
C -1.286 1.414 1.535
C -0.409 0.513 0.807
C 0.794 1.089 0.111
C 1.222 0.050 -0.913
C -0.027 -0.704 -1.255
C -0.427 -1.827 -0.365
S -0.468 -1.165 1.311
H -2.078 0.940 2.137
H 1.570 1.371 0.830
H 0.473 2.001 -0.390
H 1.685 0.500 -1.787
H 1.945 -0.647 -0.471
H -0.404 -0.705 -2.269
H 0.268 -2.672 -0.434
H -1.428 -2.186 -0.592

Product (Å), at -2.9 kcal/mol:
O 0.952 1.290 2.307
C -0.125 0.748 2.236
C -0.935 0.714 0.974
C -0.315 1.331 -0.236
C 0.732 0.382 -0.861
C 0.128 -0.875 -1.397
C 0.435 -2.096 -0.963
S -2.366 -0.044 1.015
H -0.593 0.241 3.095
H 0.189 2.252 0.058
H -1.091 1.558 -0.964
H 1.219 0.933 -1.668
H 1.498 0.148 -0.122
H -0.614 -0.762 -2.180
H 1.164 -2.244 -0.176
H -0.028 -2.977 -1.384

Changing bonds at start, saddle and product (Å; atoms numbered as listed): C3–C6 1.57, 2.42, 3.05; C7–S8 1.84, 1.80, 4.00


C/C=N/C1(F)CO1 → CC1N=C(F)CO1 ([1,3] shift of a group)

Reactant (Å):
C 2.124 0.765 -0.789
C 0.923 0.029 -0.311
N -0.248 0.376 -0.664
C -1.320 -0.402 -0.162
F -2.146 -0.731 -1.174
C -1.890 -0.265 1.163
O -1.113 -1.432 0.743
H 2.753 0.093 -1.375
H 1.835 1.616 -1.399
H 2.722 1.101 0.058
H 1.074 -0.828 0.348
H -2.944 -0.462 1.298
H -1.398 0.363 1.894

Transition state (Å), 36.5 kcal/mol above it:
C 2.049 0.654 -0.724
C 0.825 -0.156 -0.526
N -0.337 0.249 -0.914
C -1.442 -0.080 -0.331
F -2.460 -0.391 -1.099
C -1.571 -0.280 1.164
O -0.582 -1.170 1.377
H 2.785 0.089 -1.295
H 1.830 1.594 -1.219
H 2.490 0.849 0.255
H 0.864 -1.138 -0.063
H -2.586 -0.678 1.312
H -1.491 0.682 1.695

Product (Å), at -23.8 kcal/mol:
C 1.878 0.300 -0.289
C 0.605 -0.489 -0.145
N -0.331 -0.230 -1.227
C -1.410 0.079 -0.670
F -2.517 0.372 -1.326
C -1.409 0.084 0.826
O -0.041 -0.124 1.095
H 2.412 -0.013 -1.184
H 1.649 1.361 -0.364
H 2.510 0.134 0.581
H 0.811 -1.563 -0.130
H -2.036 -0.721 1.222
H -1.748 1.032 1.242

Changing bonds at start, saddle and product (Å; atoms numbered as listed): C4–O7 1.39, 2.20, 2.24; C2–O7 2.72, 2.57, 1.44


CC(C)(C)/C=C/C=C/N → CC(C)(C)[C@@H]1C=C[C@H]1N (ring closure (ring of 4))

Reactant (Å):
C 0.228 0.135 -0.042
C 0.244 -1.180 0.207
C 0.793 -1.796 1.414
C 0.712 -1.235 2.629
N 1.331 -1.702 3.785
C -0.399 0.824 -1.227
C -1.461 1.799 -0.708
C -1.049 -0.155 -2.196
C 0.685 1.619 -1.961
H 0.714 0.801 0.668
H -0.178 -1.860 -0.525
H 1.273 -2.765 1.311
H 0.170 -0.307 2.758
H 0.794 -1.576 4.626
H 1.696 -2.638 3.716
H -1.918 2.345 -1.534
H -2.245 1.265 -0.171
H -1.018 2.526 -0.024
H -1.849 -0.717 -1.713
H -0.320 -0.863 -2.591
H -1.480 0.390 -3.037
H 1.453 0.953 -2.354
H 1.165 2.332 -1.289
H 0.252 2.177 -2.793

Transition state (Å), 38.2 kcal/mol above it:
C 0.515 -0.311 -0.061
C 0.451 -1.744 -0.161
C 0.505 -2.171 1.136
C 0.176 -0.989 1.884
N 0.854 -0.613 3.032
C -0.231 0.665 -0.955
C -1.148 1.536 -0.091
C -1.075 -0.071 -1.991
C 0.776 1.570 -1.669
H 1.439 0.082 0.345
H 0.293 -2.333 -1.055
H 0.810 -3.123 1.556
H -0.834 -0.615 1.823
H 0.326 -0.262 3.811
H 1.663 -1.153 3.280
H -1.635 2.301 -0.700
H -1.925 0.933 0.380
H -0.580 2.034 0.696
H -1.778 -0.755 -1.513
H -0.449 -0.651 -2.671
H -1.647 0.642 -2.586
H 1.450 0.983 -2.292
H 1.377 2.120 -0.944
H 0.264 2.295 -2.304

Product (Å), at 12.8 kcal/mol:
C 0.616 -0.241 0.199
C 0.993 -1.625 -0.302
C 0.410 -2.269 0.717
C -0.124 -0.994 1.355
N 0.265 -0.599 2.695
C -0.167 0.707 -0.712
C -0.678 1.878 0.124
C -1.344 -0.002 -1.380
C 0.777 1.226 -1.796
H 1.475 0.302 0.605
H 1.538 -1.959 -1.174
H 0.328 -3.313 0.993
H -1.208 -0.902 1.281
H -0.223 -1.152 3.387
H 1.256 -0.762 2.833
H -1.229 2.582 -0.502
H -1.343 1.535 0.916
H 0.149 2.413 0.593
H -2.044 -0.400 -0.646
H -1.003 -0.829 -2.003
H -1.889 0.699 -2.014
H 1.174 0.405 -2.396
H 1.617 1.765 -1.356
H 0.251 1.907 -2.467

Bond lengths, start to saddle to product (Å; atoms in order): C1–C4 3.04, 2.09, 1.57